Calculated relative energies of isomers, kcal/mol (gas phase, electronic energies; best shapes found; machine-learned potential, ±0.6 kcal/mol)

isomer,energy
CC12CN(CO1)OC2=N,0.0
CC1(C#N)CN(O)CO1,1.9
C=C(C#N)CN(O)CO,10.6
CC(=C=N)CN(O)C=O,12.5
CC(C)(C#N)OCN=O,19.8
COC(C)(C#N)CN=O,24.6
C[C@@]12[C]N[C@@H](O1)N(O)C2,38.5

---

isomer,energy
CO/C(=C/CO)C(C)=O,0.0
CO/C(=C\CO)C(C)=O,3.3
COC1(C(C)=O)CCO1,5.1
CO[C@@]1(CC=O)O[C@H]1C,12.9
C=C(O)C1(OC)CCO1,16.7